Easiest reactions found, calculated (gas phase, no zero-point energy; products apart; closed-shell steps only)

# Cl[C@@H]1N[C@@]2(CO2)O1
* N=C1CO1.O=CCl, activation energy 139 ± 2 kJ/mol, energy change 18 ± 2 kJ/mol
* [O-]CC1=[NH+]C(Cl)O1, activation energy 159 ± 2 kJ/mol, energy change 149 ± 2 kJ/mol
* O=C1CNC(Cl)O1, activation energy 225 ± 2 kJ/mol, energy change -218 ± 2 kJ/mol

* * *

# CCCC1(O)CC1(C)C
* CCCC(=O)C(C)(C)C, activation energy 278 ± 2 kJ/mol, energy change -93 ± 2 kJ/mol
* CCCC(=O)CC(C)C, activation energy 287 ± 2 kJ/mol, energy change -91 ± 2 kJ/mol
* CC/C=C(\O)C(C)(C)C, activation energy 299 ± 9 kJ/mol, energy change -48 ± 2 kJ/mol
* CC/C=C1/CC1(C)C.O, activation energy 324 ± 2 kJ/mol, energy change 88 ± 2 kJ/mol
* CCCC1=CC1(C)C.O, activation energy 342 ± 2 kJ/mol, energy change 147 ± 2 kJ/mol
* CC1(C)CC1=O.CCC, activation energy 400 ± 2 kJ/mol, energy change 104 ± 2 kJ/mol

* * *

# CS/C=C/C(=O)OCC(C)(C)C
* CSC=C=C(O)OCC(C)(C)C, activation energy 311 ± 4 kJ/mol, energy change 172 ± 4 kJ/mol
* CS/C=C/C1(O)CC(C)(C)CO1, activation energy 374 ± 4 kJ/mol, energy change 49 ± 4 kJ/mol

* * *

# C=C(C)C(OC(C)C)C(=C)N
* CC(C)O[C@@H]1C(=N)CC[C@@H]1C, activation energy 299 ± 9 kJ/mol, energy change -71 ± 3 kJ/mol
* C=C(C)C(O)C(=C)N.C=CC, activation energy 303 ± 3 kJ/mol, energy change 80 ± 3 kJ/mol
* C#CN.CC(C)=COC(C)C, activation energy 309 ± 3 kJ/mol, energy change 176 ± 3 kJ/mol
* C=C(C)[C-](OC(C)C)C(=C)[NH3+], activation energy 318 ± 3 kJ/mol, energy change 226 ± 3 kJ/mol
* C=C(C)C(=O)C(=C)N.CCC, activation energy 399 ± 9 kJ/mol, energy change 5 ± 3 kJ/mol

* * *

# C=C1C(O)=NCCC1C
* C=C1C(=O)NCCC1C, activation energy 140 ± 3 kJ/mol, energy change -39 ± 3 kJ/mol
* CC1=C(O)N=CCC1C, activation energy 269 ± 3 kJ/mol, energy change 21 ± 3 kJ/mol
* C=CC(C)CCN=C=O, activation energy 348 ± 3 kJ/mol, energy change 25 ± 3 kJ/mol

* * *

# C[C@@H]1CC[C@H](C)/C(=C/Br)O1
* C=CCCC(C)C(=O)CBr, activation energy 208 ± 3 kJ/mol, energy change 20 ± 3 kJ/mol
* C/C=C/CC(C)C(=O)CBr, activation energy 245 ± 3 kJ/mol, energy change 7 ± 3 kJ/mol
* C/C=C\CC(C)C(=O)CBr, activation energy 257 ± 3 kJ/mol, energy change 10 ± 3 kJ/mol
* C=CCCC(C)/C(O)=C/Br, activation energy 276 ± 3 kJ/mol, energy change 45 ± 3 kJ/mol
* C[C@@H]1CC[C@H](C)C(=O)[C@@H]1Br, activation energy 297 ± 9 kJ/mol, energy change -81 ± 3 kJ/mol
* C[C@@H]1C=C(Br)O[C@H](C)CC1, activation energy 386 ± 3 kJ/mol, energy change 14 ± 3 kJ/mol

* * *

# FC[C@@]12CN[C@@H]1CO2
* C=CNCC(=O)CF, activation energy 219 ± 2 kJ/mol, energy change -118 ± 2 kJ/mol
* C=N.FCC1=CCO1, activation energy 264 ± 9 kJ/mol, energy change 82 ± 2 kJ/mol
* C=O.FCC1=CNC1, activation energy 284 ± 9 kJ/mol, energy change 62 ± 2 kJ/mol
* FC[C-]1CN=CC[OH+]1, activation energy 394 ± 2 kJ/mol, energy change 195 ± 3 kJ/mol

* * *

# O=C(/C=C\F)OCBr
* C=O.O=C=CC(F)Br, activation energy 197 ± 2 kJ/mol, energy change 136 ± 2 kJ/mol
* C=O.O=C(Br)/C=C\F, activation energy 203 ± 2 kJ/mol, energy change 102 ± 2 kJ/mol
* O=C=CCF.O=CBr, activation energy 251 ± 2 kJ/mol, energy change 87 ± 2 kJ/mol
* OC(=C=CF)OCBr, activation energy 307 ± 2 kJ/mol, energy change 173 ± 2 kJ/mol
* O=C1C[C@@H](F)[C@@H](Br)O1, activation energy 420 ± 2 kJ/mol, energy change -79 ± 2 kJ/mol